[1,5] hydrogen shift, calculated reaction energy and barrier (gas phase, electronic energies; closed-shell steps only; from a machine-learned potential)

reaction energy, barrier in kcal/mol
N/C=C1\SCC1=O | N=CC1=C(O)CS1 | 12.2 ± 0.5 | 80.5 ± 0.5
S=NC#CSC1=CN1 | S=N/C=[C-]/[S+]=C1C=N/1 | 7.2 ± 2.1 | 23.9 ± 2.1
CCC1=CN=CC1(C)C | C/C=C1/C=NCC1(C)C | 0.2 ± 0.6 | 83.8 ± 0.7
C=C(CN)/N=N/C | C=N/N=C(\C)CN | -8.3 ± 0.5 | 62.8 ± 2.1
CSC1=CC(C)=CC1 | CSC1C=CC(C)=C1 | 4.8 ± 0.6 | 33.5 ± 0.6
C/N=C(/C#CN)N(C)C | CNC(=C=C=N)N(C)C | -6.7 ± 0.6 | 35.8 ± 0.6